Easiest reactions found, calculated (gas phase, electronic energies; reactants and products apart; closed-shell steps only)

Start: O=C=C(F)/N=C(/F)C(=O)S
- O=c1oc(S)c(F)nc1F: Ea = 12 ± 1 kcal/mol, energy change -30 ± 1 kcal/mol
- O=C1SC(=O)C(F)N=C1F: Ea = 30 ± 1 kcal/mol, energy change -35 ± 1 kcal/mol
- O=C=C(F)/N=C(/F)C(O)=S: Ea = 33 ± 1 kcal/mol, energy change +3 ± 1 kcal/mol
- O=C1C(F)=N[C@]2(F)O[C@]12S: Ea = 35 ± 2 kcal/mol, energy change -5 ± 1 kcal/mol

Start: C=NOC(C)COC
- C=CCOC.CN=O: Ea = 63 ± 1 kcal/mol, energy change +34 ± 1 kcal/mol

Start: C1=C2CC(CCO2)N1
- O=C1C[C@H]2CC[C@@H]1N2: Ea = 34 ± 2 kcal/mol, energy change -61 ± 1 kcal/mol
- C1C[C@H]2C[C@]3(CN23)O1: Ea = 64 ± 2 kcal/mol, energy change +13 ± 1 kcal/mol
- [C-]1=C2CC(CC[OH+]2)N1: Ea = 79 ± 1 kcal/mol, energy change +77 ± 1 kcal/mol

Start: CN=S
- C=[NH+][S-]: Ea = 49 ± 2 kcal/mol, energy change -9 ± 2 kcal/mol
- C=NS: Ea = 54 ± 2 kcal/mol, energy change -14 ± 2 kcal/mol

Start: CCC([SiH3])C1CCC1
- C=CCCC([SiH3])CC: Ea = 76 ± 1 kcal/mol, energy change -2 ± 1 kcal/mol
- C=C(CC)C([SiH3])CC: Ea = 81 ± 2 kcal/mol, energy change -7 ± 1 kcal/mol
- CCC/C=C(/[SiH3])CC: Ea = 91 ± 1 kcal/mol, energy change -7 ± 1 kcal/mol
- CCC[SiH2]C1CCC1: Ea = 109 ± 2 kcal/mol, energy change -6 ± 1 kcal/mol

Start: O=C1C=C=NN1.O=C1OC(=O)C1=S
- O=C(O)C(=S)C(=O)N1N=C=CC1=O: Ea = 30 ± 2 kcal/mol, energy change -23 ± 2 kcal/mol
- O=C1OC(O)(OC2=C=C=NN2)C1=S: Ea = 49 ± 2 kcal/mol, energy change +35 ± 2 kcal/mol
- O=C1OC(=O)C12SO[C@]13NN4[C@H]1[C@]423: Ea = 62 ± 2 kcal/mol, energy change +39 ± 2 kcal/mol

Start: C=CC/C=C\F.CC1SCNS1
- C=CC[C@H](CF)N1CS[C@@H](C)S1: Ea = 63 ± 1 kcal/mol, energy change -18 ± 1 kcal/mol
- C=CCC[C@H](F)C[C@@H]1SCNS1: Ea = 92 ± 1 kcal/mol, energy change -25 ± 1 kcal/mol

Start: C=NCCNCC
- C/C=N/CCNC: Ea = 51 ± 1 kcal/mol, energy change -4 ± 1 kcal/mol
- C=NC.C=NCC: Ea = 51 ± 1 kcal/mol, energy change +21 ± 1 kcal/mol
- CCN1CCNC1: Ea = 53 ± 1 kcal/mol, energy change -9 ± 1 kcal/mol
- CC/N=C/CNC: Ea = 65 ± 1 kcal/mol, energy change -2 ± 1 kcal/mol
- C.C=NCCN=C: Ea = 87 ± 2 kcal/mol, energy change +17 ± 1 kcal/mol